Calculated reactions, lowest barriers found (electronic energies, gas phase; reactants and products apart; machine-learned potential, ±0.6 kcal/mol)

**C=CC=O.FB(F)F**
→ O=CC(CF)B(F)F: barrier 40.2 kcal/mol, reaction energy 22.6 kcal/mol
→ O=CC(F)CB(F)F: barrier 42.5 kcal/mol, reaction energy 20.5 kcal/mol
→ F.O=C/C=C/B(F)F: barrier 57.6 kcal/mol, reaction energy 29.1 kcal/mol
→ C=C(C=[OH+])[B-](F)(F)F: barrier 58.9 kcal/mol, reaction energy 16.7 kcal/mol